Computed reactions, easiest found (gas phase, no zero-point energy; relative to separate molecules; machine-learned potential)

reaction, barrier, reaction energy (kJ/mol)
C=CC(=C)C.O=C/C=C\Cl -> CC1=CC[C@@H](C=O)[C@@H](Cl)C1 | 93 ± 3 | -189 ± 3
C=CC(=C)C.O=C/C=C\Cl -> CC1=CC[C@@H](Cl)[C@@H](C=O)C1 | 94 ± 3 | -190 ± 3
C=CC(=C)C.O=C/C=C\Cl -> C=CC(=C)CC(O)/C=C\Cl | 133 ± 3 | -50 ± 3
C=CC(=C)C.O=C/C=C\Cl -> C=C[C@@]1(C)COC=C[C@H]1Cl | 154 ± 3 | -109 ± 3
C=CC(=C)C.O=C/C=C\Cl -> C=C=C(C)CC(O)/C=C\Cl | 166 ± 3 | -4 ± 3
C=CC(=C)C.O=C/C=C/CCl -> CC1=CC[C@@H](C=O)[C@H](CCl)C1 | 77 ± 3 | -180 ± 3
C=CC(=C)C.O=C/C=C/CCl -> C=C(C)[C@@H]1COC=C[C@H]1CCl | 117 ± 3 | -104 ± 3
C=CC(=C)C.O=C/C=C/CCl -> CC1=CCOC(/C=C/CCl)C1 | 121 ± 3 | -95 ± 3
C=CC(=C)C.O=C/C=C/CCl -> CC1=CCC(/C=C/CCl)OC1 | 127 ± 3 | -92 ± 3
C=CC(=C)C.O=C/C=C/CCl -> C=CC(=C)CC(C=O)CCCl | 140 ± 3 | -84 ± 3
C=CC(=C)C.O=C/C=C/CCl -> C=C(C)[C@@H](C)[C@@H](C=O)/C=C\Cl | 144 ± 3 | -75 ± 3
C=CC(=C)C.O=C/C=C/CCl -> C/C=C(/C)CC(=O)/C=C/CCl | 165 ± 3 | -112 ± 3
C=CC(=C)C.O=C/C=C/CCl -> CC(C)=CCC(=O)/C=C/CCl | 185 ± 3 | -112 ± 3
C=CC(=C)C.O=C/C=C/S -> C=CC(C)(C)C(C=O)C=S | 82 ± 3 | -59 ± 3
C=CC(=C)C.O=C/C=C/S -> CC1=CC[C@@H](S)[C@H](C=O)C1 | 99 ± 3 | -167 ± 3
C=CC(=C)C.O=C/C=C/S -> CC1=CC[C@@H](C=O)[C@H](S)C1 | 101 ± 3 | -162 ± 3
C=CC(=C)C.O=C/C=C/S -> C=C(C)CCC(C=O)C=S | 118 ± 3 | -66 ± 3
C=CC(=C)C.O=C/C=C/S -> C/C=C(/C)CS/C=C/C=O | 123 ± 3 | -87 ± 3
C=CC(=C)C.O=C/C=C/S -> CC1=CCC(/C=C/S)OC1 | 133 ± 3 | -84 ± 3
C=CC(=C)C.O=C/C=C/S -> C=C=C(C)CC(C=O)CS | 191 ± 3 | -18 ± 3
CP(C)/C=C/C=O.CS -> CSC(/C=C\O)P(C)C | 68 ± 3 | -55 ± 3
CP(C)/C=C/C=O.CS -> CSC(CC=O)P(C)C | 166 ± 3 | -81 ± 3
CP(C)/C=C/C=O.CS -> CP(C)C(CS)CC=O | 261 ± 9 | -78 ± 3
CP(C)/C=C/C=O.CS -> CP(C)/C=C/COCS | 323 ± 3 | -1 ± 3
COC/C=C\C=O.CS -> COC/C=C\C(O)SC | 150 ± 3 | -47 ± 3
COC/C=C\C=O.CS -> [CH2-][SH+]C(C=O)CCOC | 183 ± 3 | 139 ± 3
COC/C=C\C=O.CS -> COCC(/C=C/O)SC | 193 ± 3 | -58 ± 3
COC/C=C\C=O.CS -> COCC(/C=C\O)CS | 204 ± 3 | -80 ± 3
COC/C=C\C=O.CS -> COCC(CC=O)SC | 205 ± 3 | -92 ± 3
CS.N#C/C=C\C=O -> CSC(C#N)CC=O | 176 ± 2 | -87 ± 2
CS.N#C/C=C\C=O -> CSC(C=O)CC#N | 209 ± 2 | -92 ± 2
CS.N#C/C=C\C=O -> N=C=CC(C=O)CS | 357 ± 2 | 13 ± 2
CS.O=C/C=C\C=O -> CSC(C=O)CC=O | 146 ± 3 | -99 ± 2
CS.N#CC/C=C/C=O -> CSC(CC#N)CC=O | 166 ± 3 | -87 ± 3
CS.N#CC/C=C/C=O -> CSC(C=O)CCC#N | 194 ± 3 | -95 ± 3
CS.N#CC/C=C/C=O -> N#CCC(/C=C\O)CS | 205 ± 3 | -71 ± 3